[1,5] hydrogen shift, calculated (gas phase, no zero-point energy; closed-shell steps only; machine-learned potential)

(barrier, reaction energy; kcal/mol)
C/N=C1\N=NCOC1=O | C=NC1=NNCOC1=O | 79.6 ± 0.7 | -11.5 ± 0.6
C=C(C)/C=C(/C)C(O)NN | CC(C)=C/C(C)=C(\O)NN | 38.0 ± 0.7 | -5.7 ± 0.7
CC1=CC(O)=CC1Br | C=C1C=C(O)CC1Br | 78.2 ± 0.6 | 0.6 ± 0.6
C=C(/C(C)=C\C)C1(O[SiH3])CC1 | C=C/C(C)=C(\C)C1(O[SiH3])CC1 | 41.1 ± 0.8 | 0.1 ± 0.8
CC(N=C=CN)OO | CC(/N=C/C=[NH2+])O[O-] | 36.9 ± 2.1 | 20.6 ± 2.1
C=C=C1C=CN(C)C1 | C#C[C-]1C=C[NH+](C)C1 | 82.1 ± 0.6 | 45.5 ± 0.6
NC(F)=C=C=O | N=C(F)C#CO | 57.8 ± 0.5 | 24.8 ± 0.4
C=C(C)/C=C(/C)C(O)NN | C=C(C=C(C)C)C(O)NN | 85.9 ± 0.7 | -1.2 ± 0.7
C=CCC1=C(C)CC=N1 | C=CCC1=NC=CC1C | 30.1 ± 0.6 | 0.9 ± 0.6
CC1=C2O[C@H](C2=O)[C@@H]1C | C=C1C2=C(O)[C@@H](O2)[C@@H]1C | 32.2 ± 0.4 | 17.1 ± 0.4